Lowest calculated barriers found (gas phase, no zero-point energy; products apart)

product, reaction energy, barrier (kJ/mol)

# C=CC#CC(F)(Cl)C(C)=O
C=CC1=C=C(F)C(C)(Cl)O1	+98 ± 3	210 ± 3
C=C=C=C=C(F)C(C)=O.Cl	+123 ± 3	257 ± 3
C=C=C=C1[C@@](C)(O)[C@@]1(F)Cl	+158 ± 3	266 ± 3
C=C=O.C=CC=C=C(F)Cl	+116 ± 3	289 ± 3
C=C1OCCC#CC1(F)Cl	+117 ± 3	299 ± 3
CC(=O)CC=C=C=C(F)Cl	+31 ± 3	302 ± 3


# C/C(OC1=C[SiH2]1)=C(\O)C(=O)[SiH3]
C[C@]1(OC2=C[SiH2]2)C(=O)[C@@]1(O)[SiH3]	+135 ± 3	156 ± 3
C1=C[SiH2]1.CC1=C(O)C(=O)[SiH2]O1	-113 ± 3	206 ± 3
C[C-](/[O+]=C1C=[SiH]/1)C(O)C(=O)[SiH3]	+247 ± 9	276 ± 3
C=C=C(O)C(=O)[SiH3].O=C1C[SiH2]1	+146 ± 3	293 ± 3


# CC1=C(O[SiH3])C(C)(O)N1
CC(=N)/C(O[SiH3])=C(\C)O	-67 ± 3	107 ± 3
CC(=N)C(O[SiH3])C(C)=O	-89 ± 3	230 ± 3